Lowest calculated barriers found (electronic energies, gas phase; reactants and products apart; closed-shell steps only)

FCC#C/C(=C\S)NP
  FCC#C[C-](CS)[NH+]=P   ΔE +47 ± 3 kJ/mol, activation energy 147 ± 3 kJ/mol
  F/C=C/C1=C(NP)C1S   ΔE +48 ± 3 kJ/mol, activation energy 340 ± 3 kJ/mol


CC[SiH](C)C#CON
  CC[SiH](C)/C=C1/NO1   ΔE -39 ± 2 kJ/mol, activation energy 285 ± 2 kJ/mol
  C[SiH]1C=C(ON)CC1   ΔE -155 ± 2 kJ/mol, activation energy 286 ± 9 kJ/mol


C=C1OC(C)C(=S)C(=O)C1=O
  C=C1O[C@H](C)[C@@]2(SC2=O)C1=O   ΔE -41 ± 3 kJ/mol, activation energy 136 ± 3 kJ/mol
  C/C=C1/SCC(=O)C(=O)C1=O   ΔE -57 ± 3 kJ/mol, activation energy 138 ± 3 kJ/mol
  C/C=C1\SCC(=O)C(=O)C1=O   ΔE -67 ± 3 kJ/mol, activation energy 140 ± 3 kJ/mol
  C=CC(=S)C(=O)C(=O)C(C)=O   ΔE -15 ± 3 kJ/mol, activation energy 200 ± 3 kJ/mol
  C=C1OC(C)=C([S-])C(=O)C1=[OH+]   ΔE +13 ± 9 kJ/mol, activation energy 283 ± 3 kJ/mol
  C#CC(=O)C(=O)C(=S)C(C)O   ΔE +102 ± 3 kJ/mol, activation energy 338 ± 3 kJ/mol


CCC1=C(C)N(C)O1.CCSC(=N)Cl
  CCSC(=N)[C@]1(CC)ON(C)[C@]1(C)Cl   ΔE -95 ± 4 kJ/mol, activation energy 137 ± 4 kJ/mol


On1[nH]sc(Br)c(F)o1.SC1=COCO1
  ON1NS[C@H](Br)[C@@](F)([C@H]2OCOC2=S)O1   ΔE -182 ± 4 kJ/mol, activation energy 120 ± 4 kJ/mol
  ON1NS[C@](Br)([C@H]2OCOC2=S)[C@@H](F)O1   ΔE -184 ± 4 kJ/mol, activation energy 125 ± 4 kJ/mol


N#CC(=S)[C@](F)(Cl)[C@H]1OC1=N
  N#CC(=S)C(F)(Cl)C=O.[C-]#[NH+]   ΔE +26 ± 3 kJ/mol, activation energy 118 ± 3 kJ/mol


C=NCCC(C(C)=O)N(C)C
  C=NC.C=NCC/C=C(\C)O   ΔE +104 ± 3 kJ/mol, activation energy 267 ± 3 kJ/mol


C/N=C/SSC.CC1(C)C=N1
  C=N[C@H](SSC)[C@H]1NC1(C)C   ΔE -128 ± 3 kJ/mol, activation energy 125 ± 3 kJ/mol
  C=NC(SSC)N1CC1(C)C   ΔE -95 ± 3 kJ/mol, activation energy 147 ± 3 kJ/mol


OCCOC(F)Cl
  Cl.FC1OCCO1   ΔE -12 ± 2 kJ/mol, activation energy 191 ± 2 kJ/mol
  ClC1OCCO1.F   ΔE +1 ± 2 kJ/mol, activation energy 230 ± 2 kJ/mol
  O=CCl.OCCF   ΔE +26 ± 2 kJ/mol, activation energy 269 ± 2 kJ/mol
  C=COC(F)Cl.O   ΔE +51 ± 2 kJ/mol, activation energy 312 ± 2 kJ/mol


FN(N=C=S)C1CCS1
  FC1CCSN1N=C=S   ΔE -196 ± 3 kJ/mol, activation energy 136 ± 3 kJ/mol
  FC(=S)/N=N/C1CCS1   ΔE -128 ± 3 kJ/mol, activation energy 144 ± 3 kJ/mol
  F/N=C1\CCS1.N#CS   ΔE -41 ± 3 kJ/mol, activation energy 152 ± 3 kJ/mol
  F.S=C=N/N=C1/CCS1   ΔE -189 ± 3 kJ/mol, activation energy 175 ± 3 kJ/mol
  F.S=C=N/N=C1\CCS1   ΔE -180 ± 3 kJ/mol, activation energy 182 ± 3 kJ/mol
  C1=CSC1.F/N=N\C=S   ΔE +107 ± 3 kJ/mol, activation energy 218 ± 3 kJ/mol


C=C(C=O)CCSC
  CC1(C=O)CCSC1   ΔE -70 ± 2 kJ/mol, activation energy 246 ± 9 kJ/mol
  CSC/C=C1\CC1O   ΔE +134 ± 2 kJ/mol, activation energy 277 ± 9 kJ/mol


CCC(C(C)=N)C(N)=S
  CC/C(C(C)=N)=C(/N)S   ΔE +49 ± 3 kJ/mol, activation energy 222 ± 3 kJ/mol
  C/C(N)=C/C(N)=S.C=C   ΔE +86 ± 3 kJ/mol, activation energy 225 ± 3 kJ/mol
  CC/C(C(N)=S)=C(\C)N   ΔE -7 ± 3 kJ/mol, activation energy 259 ± 3 kJ/mol
  C=C=N.CC/C=C(/N)S   ΔE +221 ± 3 kJ/mol, activation energy 312 ± 3 kJ/mol
  CCC1=C(N)SNC1C   ΔE +79 ± 3 kJ/mol, activation energy 354 ± 9 kJ/mol
  C.CCC(C#N)C(N)=S   ΔE +29 ± 3 kJ/mol, activation energy 385 ± 9 kJ/mol
  CCCC(C)=N.N=C=S   ΔE +82 ± 3 kJ/mol, activation energy 392 ± 3 kJ/mol